[3,3] sigmatropic shift, calculated (gas phase, no zero-point energy)

barrier in eV
C=CC(O/C=C/CC#N)C(C)(C)C → CC(C)(C)/C=C/CC(C=O)CC#N: 1.47 ± 0.04
C=CC(O/C=C\S)C(F)F → O=CC(S)C/C=C/C(F)F: 1.31 ± 0.03
N=CC1CCC=NC1 → C=NC1CCC=CN1: 1.81 ± 0.03
C=CC(O/C=C/C#CC)P(C)C → CC#CC(C=O)C/C=C/P(C)C: 1.24 ± 0.04
C=CC(O/C=C/N)c1ccccc1 → NC(C=O)C/C=C/c1ccccc1: 1.15 ± 0.04
C=COC(C=C)c1ccc(C)cc1 → C=C/C=C1\C=CC(C)=CC1CC=O: 1.84 ± 0.02
C=CCC(C=C)O/C=C\CCO → C=CC/C=C/CC(C=O)CCO: 1.40 ± 0.02
C=CC(CO)O/C=C/CC#N → N#CCC(C=O)C/C=C/CO: 1.69 ± 0.03
C=C=NC1(C)C=CCNC1=C → CC1=C(CCC#N)NCC=C1: 0.93 ± 0.03
C#CC(C=C)O/C=C/[Si](C)(C)C → C=CC=C=CC(C=O)[Si](C)(C)C: 1.46 ± 0.04
C=CC(O/C=C\C(=O)O)S(C)=O → CS(=O)/C=C/CC(C=O)C(=O)O: 1.41 ± 0.04
C[C@@H]1C(=N)[C@@H]2CC=N[C@]12Br → C/C=C1\N[C@H]2C[C@@H]1C(Br)=N2: 2.11 ± 0.09
C=C/C=C/OC(C=C)C(C)(C)C → C=CC(C=O)C/C=C/C(C)(C)C: 1.24 ± 0.02
C=CC(O/C=C\O)S(C)=O → CS(=O)/C=C/CC(O)C=O: 1.47 ± 0.03
C#C/C=C/OC(C=C)B(O)O → C#CC(C=O)C/C=C\B(O)O: 1.31 ± 0.03